Calculated reactions and barriers (gas phase, electronic energies; products apart; closed-shell steps only)

CN(C)[CH2:2][PH:1][OH:3] → CN(C)[CH:2]=[PH:1].[OH2:3] (loss of water): broken P1–O3, C2–H4; formed O3–H4; barrier 64.3 ± 0.4 kcal/mol   reaction energy 18.5 ± 0.4 kcal/mol

CN(C)C[PH:1][OH:2] → CN(C)C[P:1]=[O:2].[H:3][H:4] (loss of hydrogen): broken P1–H3, O2–H4; formed H3–H4; barrier 69.5 ± 0.4 kcal/mol   reaction energy 27.9 ± 0.4 kcal/mol

C[N:4](C)[CH2:2][PH:1][OH:3] → C[N+:4](C)([PH:1][O-:3])[CH3:2] (rearrangement): broken P1–C2, O3–H5; formed P1–N4, C2–H5; barrier 73.3 ± 0.4 kcal/mol   reaction energy -1.2 ± 0.4 kcal/mol

CN(C)[CH2:2][PH:1][OH:3] → CN(C)[CH3:2].[PH:1]=[O:3] (fragmentation): broken P1–C2, O3–H4; formed C2–H4; barrier 73.4 ± 0.4 kcal/mol   reaction energy 24.9 ± 0.4 kcal/mol


C[PH:1]c1ccc(N)c[cH:2]1 → C/[P:1]=C1\C=CC(N)=C[CH2:2]1 (hydrogen shift): broken P1–H3; formed C2–H3; barrier 70.9 ± 0.7 kcal/mol   reaction energy 29.1 ± 0.6 kcal/mol

C[PH:1]c1ccc(N)c[cH:2]1 → C/[P:1]=C1/C=CC(N)=C[CH2:2]1 (hydrogen shift): broken P1–H3; formed C2–H3; barrier 77.1 ± 0.7 kcal/mol   reaction energy 27.3 ± 0.7 kcal/mol

CPc1ccc([NH2:2])[cH:1]c1 → CPC1=C[CH2:1]C(=[NH:2])C=C1 (hydrogen shift): broken N2–H3; formed C1–H3; barrier 80.5 ± 0.6 kcal/mol   reaction energy 27.1 ± 0.6 kcal/mol


C(P[CH:1]=[O:2])S([CH3:3])=[O:4] → C1P[CH:1]([OH:2])[O:4][S+]1[CH2-:3] (rearrangement): broken C3–H5; formed C1–O4, O2–H5; barrier 39.0 ± 0.5 kcal/mol   reaction energy 20.2 ± 0.5 kcal/mol

CS([CH2:1]PC=O)=[O:2] → C[S+]([CH:1]=[PH]=C[O-])[OH:2] ([1,3] hydrogen shift): broken C1–H3; formed O2–H3; barrier 46.1 ± 0.5 kcal/mol   reaction energy 18.0 ± 0.5 kcal/mol

CS([CH2:1]P[CH:2]=[O:3])=[O:4] → C[S+]1[CH-:1]P[CH:2]([OH:3])[O:4]1 (rearrangement): broken C1–H5; formed C2–O4, O3–H5; barrier 48.0 ± 0.5 kcal/mol   reaction energy 21.0 ± 0.5 kcal/mol

CS(=O)C[PH:1]C=[O:2] → CS(=O)C/[P:1]=C/[OH:2] ([1,3] hydrogen shift): broken P1–H3; formed O2–H3; barrier 48.6 ± 0.5 kcal/mol   reaction energy 4.9 ± 0.5 kcal/mol

O=CPCS([CH3:1])=[O:2] → O=CPC[S+]([CH2-:1])[OH:2] ([1,3] hydrogen shift): broken C1–H3; formed O2–H3; barrier 52.4 ± 0.5 kcal/mol   reaction energy 29.7 ± 0.5 kcal/mol


O=[N+:3]([CH2:2][PH2:1])[O-:4] → O=[N:3][OH:4].[PH:1]=[CH2:2] (fragmentation): broken P1–H5, C2–N3; formed O4–H5; barrier 42.9 ± 0.3 kcal/mol   reaction energy 18.0 ± 0.3 kcal/mol

[O-][N+:2](C[PH2:1])=[O:3] → [O-][N+:2]1([OH:3])C[PH:1]1 (rearrangement): broken P1–H4; formed P1–N2, O3–H4; barrier 49.6 ± 2.0 kcal/mol   reaction energy 36.1 ± 0.3 kcal/mol

O=[N+]([CH2:2][PH2:1])[O-:3] → [O-][N+](=[CH2:2])[O:3][PH2:1] ([1,3] shift of a group): broken P1–C2; formed P1–O3; barrier 60.0 ± 0.5 kcal/mol   reaction energy 10.6 ± 0.3 kcal/mol

O=[N+:2](C[PH2:1])[O-:3] → O=[N:2]C[PH2:1]=[O:3] ([1,3] shift of a group): broken N2–O3; formed P1–O3; barrier 61.1 ± 2.1 kcal/mol   reaction energy -22.8 ± 0.4 kcal/mol

O=[N+]([CH2:1]P)[O-:2] → [O-]/[N+](=[CH:1]/P)[OH:2] ([1,3] hydrogen shift): broken C1–H3; formed O2–H3; barrier 63.0 ± 0.3 kcal/mol   reaction energy 13.2 ± 0.3 kcal/mol


c1ccc(OP[CH2:1][CH2:2][Cl:3])cc1 → [ClH:3].c1ccc(OP[CH:1]=[CH2:2])cc1 (loss of hydrogen chloride): broken C1–H4, C2–Cl3; formed Cl3–H4; barrier 63.0 ± 0.8 kcal/mol   reaction energy 20.4 ± 0.8 kcal/mol

Cl[CH2:3][CH2:2][PH:1]Oc1ccccc1 → Cl[CH3:3].c1ccc(O[P:1]=[CH2:2])cc1 (loss of chloromethane): broken P1–H4, C2–C3; formed C3–H4; barrier 86.8 ± 0.8 kcal/mol   reaction energy 20.9 ± 0.8 kcal/mol

ClCC[PH:1][O:2][c:3]1ccccc1 → ClCC[P:1]=[O:2].c1cc[cH:3]cc1 (fragmentation): broken P1–H4, O2–C3; formed C3–H4; barrier 88.4 ± 0.8 kcal/mol   reaction energy 8.3 ± 0.8 kcal/mol


C#CC[PH:1][CH2:2][CH:3]1C[O:4]1 → C#CC[PH:1][O:4]C[CH:3]=[CH2:2] (rearrangement): broken P1–C2, C3–O4; formed P1–O4; barrier 55.7 ± 0.6 kcal/mol   reaction energy -14.9 ± 0.6 kcal/mol

C#CCPC[CH:1]1[CH2:2][O:3]1 → C#CCPC[CH2:1][CH:2]=[O:3] (rearrangement): broken C1–O3, C2–H4; formed C1–H4; barrier 59.0 ± 2.1 kcal/mol   reaction energy -21.4 ± 0.6 kcal/mol

C#CCP[CH2:1][CH:2]1C[O:3]1 → C#CCP/[CH:1]=[CH:2]/C[OH:3] (rearrangement): broken C1–H4, C2–O3; formed O3–H4; barrier 60.1 ± 0.6 kcal/mol   reaction energy -10.1 ± 0.6 kcal/mol

C#CCPC[CH:1]1[CH2:2][O:3]1 → C#CCPC[C:1]([CH3:2])=[O:3] (rearrangement): broken C1–H4, C2–O3; formed C2–H4; barrier 63.6 ± 2.1 kcal/mol   reaction energy -30.5 ± 0.6 kcal/mol

C(PC[CH:3]1CO1)[C:1]#[CH:2] → C1PC[C:3]2(CO2)[C:1]1=[CH2:2] (rearrangement): broken C3–H4; formed C1–C3, C2–H4; barrier 82.8 ± 2.1 kcal/mol   reaction energy -34.6 ± 0.6 kcal/mol


CC(=O)NCP[NH:1]C(C)=[O:2] → CC(=O)NCP/[N:1]=C(\C)[OH:2] ([1,3] hydrogen shift): broken N1–H3; formed O2–H3; barrier 46.8 ± 0.7 kcal/mol   reaction energy 13.7 ± 0.7 kcal/mol

CC(=O)[NH:3]CPN[C:1](C)=[O:2] → CC(=O)[N:3]1CPN[C:1]1(C)[OH:2] (rearrangement): broken N3–H4; formed C1–N3, O2–H4; barrier 50.2 ± 0.7 kcal/mol   reaction energy 10.3 ± 0.7 kcal/mol

CC(=O)NPC[NH:1]C(C)=[O:2] → CC(=O)NPC/[N:1]=C(\C)[OH:2] ([1,3] hydrogen shift): broken N1–H3; formed O2–H3; barrier 50.2 ± 0.7 kcal/mol   reaction energy 16.0 ± 0.7 kcal/mol

CC(=O)N[PH:1]CN[C:2](C)=[O:3] → CC(=O)N[P:1]1CN[CH:2](C)[O:3]1 (rearrangement): broken P1–H4; formed P1–O3, C2–H4; barrier 69.0 ± 0.7 kcal/mol   reaction energy -6.6 ± 0.7 kcal/mol

CC(=O)NCP[NH:1][C:2](=O)[CH3:3] → CC(=O)NCP[N:1]=[C:2]=O.[CH4:3] (loss of methane): broken N1–H4, C2–C3; formed C3–H4; barrier 87.8 ± 0.7 kcal/mol   reaction energy 15.3 ± 0.7 kcal/mol

CC(=O)NPC[NH:1][C:2](=O)[CH3:3] → CC(=O)NPC[N:1]=[C:2]=O.[CH4:3] (loss of methane): broken N1–H4, C2–C3; formed C3–H4; barrier 89.9 ± 0.7 kcal/mol   reaction energy 17.6 ± 0.7 kcal/mol


COC[CH2:2][PH:1][CH2:3][Cl:4] → COC[CH2:2][CH2:3][PH:1][Cl:4] (rearrangement): broken P1–C2, C3–Cl4; formed P1–Cl4, C2–C3; barrier 61.4 ± 0.5 kcal/mol   reaction energy -18.0 ± 0.5 kcal/mol

C[O:4][CH2:3][CH2:2][PH:1]CCl → C[O:4][PH:1]CCl.[CH2:2]=[CH2:3] (loss of ethylene): broken P1–C2, C3–O4; formed P1–O4; barrier 64.2 ± 0.5 kcal/mol   reaction energy 12.2 ± 0.5 kcal/mol

C[O:3][CH2:2]C[PH:1]CCl → C[OH:3].ClC[P:1]1C[CH2:2]1 (loss of methanol): broken P1–H4, C2–O3; formed P1–C2, O3–H4; barrier 70.4 ± 0.5 kcal/mol   reaction energy 13.0 ± 0.5 kcal/mol

CO[CH2:3][CH2:2][PH:1]CCl → CO[CH3:3].ClC[P:1]=[CH2:2] (fragmentation): broken P1–H4, C2–C3; formed C3–H4; barrier 112.3 ± 0.5 kcal/mol   reaction energy 27.2 ± 0.5 kcal/mol


FC(F)(F)C[PH:1][C:2](F)(F)[F:3] → FC(F)(F)C[P:1]=[C:2](F)F.[FH:3] (loss of hydrogen fluoride): broken P1–H4, C2–F3; formed F3–H4; barrier 62.6 ± 0.7 kcal/mol   reaction energy 23.9 ± 0.7 kcal/mol

FC(F)(F)C[PH:1][C:2](F)(F)[F:3] → FC(F)(F)C[P:1]([CH:2](F)F)[F:3] (rearrangement): broken P1–H4, C2–F3; formed P1–F3, C2–H4; barrier 63.6 ± 0.7 kcal/mol   reaction energy -12.7 ± 0.7 kcal/mol

FC(F)(F)[CH2:2][PH:1][C:3](F)(F)[F:4] → FC(F)(F)[CH2:2][C:3](F)(F)[PH:1][F:4] (rearrangement): broken P1–C2, C3–F4; formed P1–F4, C2–C3; barrier 66.5 ± 0.7 kcal/mol   reaction energy -8.2 ± 0.7 kcal/mol

FC(F)(F)P[CH2:1][C:2](F)(F)[F:3] → FC(F)(F)P[CH:1]=[C:2](F)F.[FH:3] (loss of hydrogen fluoride): broken C1–H4, C2–F3; formed F3–H4; barrier 70.9 ± 0.7 kcal/mol   reaction energy 29.2 ± 0.7 kcal/mol

FC(F)(F)[PH:1]C[C:2](F)(F)[F:3] → FC(F)(F)[P:1]1C[C:2]1(F)F.[FH:3] (loss of hydrogen fluoride): broken P1–H4, C2–F3; formed P1–C2, F3–H4; barrier 73.4 ± 0.7 kcal/mol   reaction energy 33.8 ± 0.7 kcal/mol

FC(F)(F)[PH:1][CH2:2][C:3](F)(F)[F:4] → FC(F)(F)[PH:1][C:3](F)(F)[CH2:2][F:4] (rearrangement): broken P1–C2, C3–F4; formed P1–C3, C2–F4; barrier 99.0 ± 0.7 kcal/mol   reaction energy 22.9 ± 0.7 kcal/mol


C[PH:1]c1ccc(C(F)(F)F)c[cH:2]1 → C/[P:1]=C1/C=CC(C(F)(F)F)=C[CH2:2]1 ([1,3] hydrogen shift): broken P1–H3; formed C2–H3; barrier 77.0 ± 0.9 kcal/mol   reaction energy 25.3 ± 0.8 kcal/mol

FC(F)(F)[c:3]1cc[c:2](P[CH3:1])cc1 → FC(F)(F)[C@@H:3]1C=C[C@@:2]2(C=C1)P[CH2:1]2 (rearrangement): broken C1–H4; formed C1–C2, C3–H4; barrier 86.2 ± 0.8 kcal/mol   reaction energy 29.6 ± 0.8 kcal/mol

CPc1[cH:1]cc(C(F)(F)F)c[cH:2]1 → CPC1=[C:2]=CC(C(F)(F)F)=C[CH2:1]1 ([1,5] hydrogen shift): broken C2–H3; formed C1–H3; barrier 111.3 ± 0.8 kcal/mol   reaction energy 72.5 ± 0.9 kcal/mol


CC(C)(C)[CH2:2][PH:1][Br:3] → CC(C)(C)[CH:2]=[PH:1].[BrH:3] (loss of hydrogen bromide): broken P1–Br3, C2–H4; formed Br3–H4; barrier 59.9 ± 0.5 kcal/mol   reaction energy 37.3 ± 0.5 kcal/mol

CC(C)(C[PH:1][Br:2])[CH3:3] → CC1(C)C[PH:1][CH2:3]1.[BrH:2] (loss of hydrogen bromide): broken P1–Br2, C3–H4; formed P1–C3, Br2–H4; barrier 71.0 ± 0.5 kcal/mol   reaction energy 32.9 ± 0.5 kcal/mol

C[C:4](C)(C)[CH2:2][PH:1][Br:3] → C[C:4](C)(C)[PH:1][CH2:2][Br:3] (rearrangement): broken P1–Br3, C2–C4; formed P1–C4, C2–Br3; barrier 78.6 ± 0.6 kcal/mol   reaction energy 18.5 ± 0.5 kcal/mol

CC(C)(C)[CH2:2][PH:1]Br → CC(C)(C)/[CH:2]=[P:1]\Br.[H:3][H:4] (loss of hydrogen): broken P1–H3, C2–H4; formed H3–H4; barrier 80.8 ± 0.6 kcal/mol   reaction energy 33.2 ± 0.5 kcal/mol

C[C:2](C)([CH2:1]PBr)[CH3:3] → C[C:2](C)=[CH:1]PBr.[CH4:3] (loss of methane): broken C1–H4, C2–C3; formed C3–H4; barrier 99.0 ± 0.5 kcal/mol   reaction energy 17.8 ± 0.5 kcal/mol


Br[PH:1][CH2:2][CH3:3] → Br[PH2:1].[CH2:2]=[CH2:3] (loss of ethylene): broken P1–C2, C3–H4; formed P1–H4; barrier 55.3 ± 0.3 kcal/mol   reaction energy 31.9 ± 0.3 kcal/mol

C[CH2:2][PH:1][Br:3] → C[CH:2]=[PH:1].[BrH:3] (loss of hydrogen bromide): broken P1–Br3, C2–H4; formed Br3–H4; barrier 61.5 ± 0.3 kcal/mol   reaction energy 38.0 ± 0.3 kcal/mol

C([PH:1][Br:2])[CH3:3] → C1[PH:1][CH2:3]1.[BrH:2] (loss of hydrogen bromide): broken P1–Br2, C3–H4; formed P1–C3, Br2–H4; barrier 66.3 ± 0.4 kcal/mol   reaction energy 36.3 ± 0.4 kcal/mol

C[CH2:2][PH:1][Br:3] → C[CH:2]([PH2:1])[Br:3] (rearrangement): broken P1–Br3, C2–H4; formed P1–H4, C2–Br3; barrier 71.1 ± 0.3 kcal/mol   reaction energy 19.3 ± 0.3 kcal/mol

[PH:1]([CH2:2][CH3:4])[Br:3] → [PH:1]([CH2:2][Br:3])[CH3:4] (rearrangement): broken P1–Br3, C2–C4; formed P1–C4, C2–Br3; barrier 75.8 ± 0.4 kcal/mol   reaction energy 15.2 ± 0.3 kcal/mol